Computed reactions, easiest found (electronic energies, gas phase; products apart; machine-learned potential, ±2 kJ/mol)

**CC1=COCC1(C)F**
* Cc1cocc1C.F, barrier 183 kJ/mol   reaction energy -6 kJ/mol  (loss of hydrogen fluoride)
* C=C1COC=C1C.F, barrier 200 kJ/mol   reaction energy +56 kJ/mol  (loss of hydrogen fluoride)
* CC1=C(C)C(F)OC1, barrier 203 kJ/mol   reaction energy -19 kJ/mol  ([1,3] shift of a group)
* C[C@@H]1C=[O+][CH-][C@]1(C)F, barrier 280 kJ/mol   reaction energy +205 kJ/mol  (hydrogen shift)
* CC/C(F)=C(/C)C=O, barrier 328 kJ/mol   reaction energy +1 kJ/mol